Loss of ethanol, calculated (gas phase, electronic energies; products apart; closed-shell steps only; ±3 kJ/mol)

(barrier, reaction energy; kJ/mol)
CCOC(NC)C(C)C>>CCO.CNC=C(C)C  238  73
CCOC1C=CC(NO)=N1>>CCO.O/N=C1/C=CC=N1  330  28
CCOC(NC)C(C)C>>C/N=C/C(C)C.CCO  242  56
O=CN(CCO)CC(F)F>>CCO.O=C=NCC(F)F  390  44
CCOC(C)/C=C(\C)[SiH3]>>C=C([SiH3])/C=C/C.CCO  260  59